Calculated reactions, lowest barriers found (gas phase, electronic energies; reactants and products apart; closed-shell steps only; machine-learned potential)

Start: CC[C@H](N)C(=O)[C@@H](C)O

| product | barrier (eV) | reaction energy (eV) |
|---|---|---|
| C/C=C/C(=O)C(C)O.N | 3.02 ± 0.03 | 0.52 ± 0.03 |
| C=CC(=O)C(N)CC.O | 3.11 ± 0.03 | 0.66 ± 0.03 |
| CCC(N)/C(O)=C(/C)O | 3.29 ± 0.03 | 0.41 ± 0.03 |
| C=CO.CCC(N)C=O | 3.47 ± 0.03 | 1.29 ± 0.03 |

---

Start: C=C(F)BNO.NC(F)S

| product | barrier (eV) | reaction energy (eV) |
|---|---|---|
| C=C(F)[BH-](NO)SC([NH3+])F | 1.23 ± 0.03 | 0.24 ± 0.03 |
| C[C@](F)(BNO)S[C@@H](N)F | 1.66 ± 0.03 | -0.87 ± 0.03 |
| N[C@H](F)SC[C@@H](F)BNO | 2.53 ± 0.03 | -0.75 ± 0.03 |

---

Start: C=C(CC(=O)O)ON

| product | barrier (eV) | reaction energy (eV) |
|---|---|---|
| C=C(C)ON.O=C=O | 1.43 ± 0.02 | -0.30 ± 0.02 |
| C=C1CC(O)(O)NO1 | 1.86 ± 0.02 | 0.26 ± 0.02 |
| C=C1CC(=O)NO1.O | 2.15 ± 0.02 | 0.41 ± 0.02 |
| NC1(O)CC(=O)CO1 | 2.56 ± 0.09 | -1.66 ± 0.02 |
| C#CCC(=O)O.NO | 3.53 ± 0.02 | 1.50 ± 0.02 |

---

Start: NC(O)OC#CF

| product | barrier (eV) | reaction energy (eV) |
|---|---|---|
| NC=O.O=C=CF | 0.39 ± 0.02 | -1.54 ± 0.02 |
| N=CO.O=C=CF | 0.72 ± 0.02 | -1.07 ± 0.02 |
| NC=O.OC#CF | 0.77 ± 0.02 | 0.00 ± 0.02 |

---

Start: BOC(N)(SCC=N)C(=N)O

| product | barrier (eV) | reaction energy (eV) |
|---|---|---|
| BOC(N)(SCC=N)C(N)=O | 1.68 ± 0.03 | -0.59 ± 0.03 |
| BO.N=CCSC(=N)C(=N)O | 1.78 ± 0.03 | 0.23 ± 0.03 |
| BO[C@]1(C(=N)O)N[C@H](N)CS1 | 2.16 ± 0.03 | -0.57 ± 0.03 |
| BOC(=N)C(=N)O.N=CCS | 2.35 ± 0.09 | 0.52 ± 0.03 |
| N#CC(N)(O[BH2-][OH2+])SCC=N | 2.94 ± 0.03 | -0.07 ± 0.03 |

---

Start: N=CSC(=O)O.OC(O)(F)Cl

| product | barrier (eV) | reaction energy (eV) |
|---|---|---|
| F.N=CSC(=O)O.O=C(O)Cl | 0.86 ± 0.04 | -0.11 ± 0.03 |